Calculated relative energies of isomers, kcal/mol (electronic energies, gas phase; best shapes found)

CCC(C)(C=C=N)SN  0.0
CCC(C)=C=C(N)SN  7.3 ± 0.6
CCC(C)(C#CN)SN  11.8 ± 0.6

---

C/C(O)=C1/CP1  0.0
CC(O)C1=PC1  6.5 ± 0.4
C=C1PC1(C)O  9.5 ± 0.4
C=C([PH-])C(C)=[OH+]  29.6 ± 2.0

---

CC1(C)COC=N1  0.0
CC/C(C)=N\C=O  3.5 ± 0.5
CC1(C)CN1C=O  16.2 ± 0.5
[C-]#[N+]C(C)(C)CO  18.5 ± 0.5
CC1(C)CO[C]N1  27.3 ± 0.5

---

C=C/C=C(\Cl)C=C  0.0
C=C/C=C(/Cl)C=C  1.7 ± 0.5
C=CC1CC=C1Cl  13.7 ± 0.5
C[C@H]1[C@H]2C=C[C@@]12Cl  33.9 ± 0.5